Calculated reaction energies (gas phase, electronic energies; machine-learned potential, ±0.7 kcal/mol)

Reactions of C=C1NN(C)C1(C#N)N=O
1. CN1NC(CN=O)=C1C#N; reaction energy -5 kcal/mol
2. C=NNC(=C)/C(C#N)=N/O; reaction energy -38 kcal/mol
3. C#CNN(C)/C(C#N)=N/O; reaction energy -2 kcal/mol